Calculated relative energies of isomers, kJ/mol (gas phase, electronic energies; best shapes found)

CC(C=O)C(=O)C=O < CC(C=O)C(O)=C=O < C[C@H]1C(=C=O)O[C@H]1O
0, 69 ± 1, 139 ± 1

C[C@H]1C=C(N)O[Si](C)(C)[C@H]1O < C[Si](C)(C)C(O)/C=C\C(N)=O < C[Si](C)(C)C(O)/C=C\C(=N)O < C[Si](C)(C)[C@H]1O[C@@H]1/C=C(/N)O
0, 67 ± 3, 123 ± 3, 184 ± 3